Computed barriers for different R in [R]C(=C)C with phosphine (addition) (gas phase, no zero-point energy; relative to separate molecules; lowest routes found; from a machine-learned potential, ±0.5 kcal/mol)

R = cyclobutyl: C=C(C)C1CCC1.P → CC(C)(P)C1CCC1

R,barrier relative to R = H / kcal/mol,reaction energy / kcal/mol
cyclobutyl,-1.7,-23.1
ethyl,-1.1,-22.6
H,0.0,-25.1
cyanomethyl,0.7,-24.2
difluoromethyl,0.9,-25.2
fluoro,1.5,-23.5
(R = H: 45.9 kcal/mol)